Calculated reactions, lowest barriers found (gas phase, electronic energies; reactants and products apart; closed-shell steps only; from a machine-learned potential)

Reactions of C=C1NC(C)(Br)C1=C=O
1. Br.C=C1N=C(C)C1=C=O; barrier 21.1 ± 0.7 kcal/mol, reaction energy 17.8 ± 0.7 kcal/mol
2. C=C(C#C[O-])/[NH+]=C(\C)Br; barrier 45.5 ± 0.6 kcal/mol, reaction energy 32.0 ± 0.6 kcal/mol
3. C=C(N)C(=C=O)C(=C)Br; barrier 74.0 ± 0.6 kcal/mol, reaction energy -6.7 ± 0.6 kcal/mol
4. C=C1N=C(C)C1C(=O)Br; barrier 85.7 ± 0.8 kcal/mol, reaction energy -12.6 ± 0.6 kcal/mol

---

Reactions of C=C(F)C#CC.N=C(F)C#CS
1. C=C(F)/C(=C\C)C(=C=S)C(=N)F; barrier 20.0 ± 0.8 kcal/mol, reaction energy -54.2 ± 0.8 kcal/mol
2. CC1=C=C(F)CC(C(=N)F)=C1S; barrier 28.9 ± 0.8 kcal/mol, reaction energy -41.0 ± 0.9 kcal/mol

---

Reactions of C=CCCOC(C)=O
1. C=CC=C.CC(=O)O; barrier 50.5 ± 0.3 kcal/mol, reaction energy 11.4 ± 0.3 kcal/mol
2. C=C1OCCCCO1; barrier 67.9 ± 0.4 kcal/mol, reaction energy 17.9 ± 0.3 kcal/mol
3. CC(=O)CC1CCO1; barrier 69.2 ± 0.3 kcal/mol, reaction energy 19.1 ± 0.3 kcal/mol
4. CC1OCC=CCO1; barrier 73.5 ± 0.3 kcal/mol, reaction energy 19.6 ± 0.3 kcal/mol
5. C=CCCOC(=C)O; barrier 73.9 ± 0.3 kcal/mol, reaction energy 29.4 ± 0.3 kcal/mol
6. C=C=O.C=CCCO; barrier 76.8 ± 0.3 kcal/mol, reaction energy 39.9 ± 0.3 kcal/mol
7. CC(=O)C1CCOC1; barrier 77.8 ± 0.4 kcal/mol, reaction energy 3.7 ± 0.3 kcal/mol
8. C=C1CCOC1(C)O; barrier 84.7 ± 0.4 kcal/mol, reaction energy 7.1 ± 0.3 kcal/mol
9. C=C(CCO)C(C)=O; barrier 89.1 ± 0.3 kcal/mol, reaction energy 9.2 ± 0.3 kcal/mol
10. C=CCC(C)=O.C=O; barrier 94.9 ± 0.3 kcal/mol, reaction energy 32.1 ± 0.3 kcal/mol

---

Reactions of CC1=C[C@@H](C)C[C@@H](N)O1
1. CC(=O)CC(C)CC=N; barrier 40.5 ± 0.6 kcal/mol, reaction energy 4.3 ± 0.6 kcal/mol
2. C/C=C/C(C)=O.C=CN; barrier 44.7 ± 0.6 kcal/mol, reaction energy 28.7 ± 0.6 kcal/mol
3. C/C(O)=C/C(C)CC=N; barrier 51.1 ± 0.6 kcal/mol, reaction energy 16.4 ± 0.6 kcal/mol
4. CC(=O)[C@@H]1[C@H](N)C[C@@H]1C; barrier 52.4 ± 0.6 kcal/mol, reaction energy 11.8 ± 0.6 kcal/mol

---

Reactions of C[C@@]12CN=C[C@@H](C1)S2
1. C=C1CN=CC(S)C1; barrier 45.7 ± 2.1 kcal/mol, reaction energy 0.3 ± 0.6 kcal/mol
2. C=N/C=C\CC(C)=S; barrier 51.2 ± 2.1 kcal/mol, reaction energy 15.1 ± 0.6 kcal/mol
3. C=C/C=N\CC(C)=S; barrier 52.4 ± 2.1 kcal/mol, reaction energy 17.0 ± 0.6 kcal/mol
4. CC1=CN=CC(S)C1; barrier 53.1 ± 2.1 kcal/mol, reaction energy -4.6 ± 0.6 kcal/mol

---

Reactions of C[C@@H](ON)O[C@H](N)P
1. CC(O)ON.NC=P; barrier 47.4 ± 0.6 kcal/mol, reaction energy 7.2 ± 0.6 kcal/mol
2. CC(O)ON.N=CP; barrier 52.3 ± 0.6 kcal/mol, reaction energy 13.6 ± 0.6 kcal/mol
3. C=CON.NC(O)P; barrier 65.2 ± 0.6 kcal/mol, reaction energy 24.2 ± 0.6 kcal/mol